Reactions found by calculation (gas phase, electronic energies; reactants and products apart; closed-shell steps only; machine-learned potential)

FC(F)(F)c1ccc(C[CH2:1]C=[O:2])cc1>>FC(F)(F)c1ccc(C/[CH:1]=C/[OH:2])cc1
broken C1–H3; formed O2–H3
ΔE = 0.37 ± 0.04 eV, activation energy 3.09 ± 0.04 eV

O=C[CH2:1]C[c:2]1cc[c:3](C(F)(F)F)cc1>>O=C[C@@H:1]1C[C@@:2]12C=C[C@H:3](C(F)(F)F)C=C2
broken C1–H4; formed C1–C2, C3–H4
ΔE = 1.53 ± 0.04 eV, activation energy 3.59 ± 0.04 eV

FC(F)(F)c1ccc(C[CH2:1]C=[O:2])[cH:3][cH:4]1>>FC(F)(F)C1=CC=C2C[CH:1]=C[O:2][CH:3]2[CH2:4]1
broken C1–H5; formed O2–C3, C4–H5
ΔE = 1.19 ± 0.04 eV, activation energy 4.37 ± 0.04 eV

---

CO[C:1](CC(=O)OO)=[O:2].c1cc[cH:4]c([NH2:3])c1>>CO[C@@:1](CC(=O)OO)([OH:2])[C@@H:4]1C=CC=CC1=[NH:3]
broken N3–H5; formed C1–C4, O2–H5
ΔE = 1.11 ± 0.05 eV, activation energy 1.67 ± 0.05 eV

---

Cc1coc([CH2:1]C)c1[CH2:2][OH:3]>>Cc1co/c(=[CH:1]\C)c1=[CH2:2].[OH2:3]
broken C1–H4, C2–O3; formed O3–H4
ΔE = 0.84 ± 0.02 eV, activation energy 3.01 ± 0.02 eV

CC[c:1]1occ(C)[c:2]1[CH2:3][OH:4]>>CC[C@@H:1]1OC=C(C)[C@H:2]1[CH:3]=[O:4]
broken C3–H5, O4–H6; formed C1–H6, C2–H5
ΔE = 0.35 ± 0.02 eV, activation energy 3.04 ± 0.02 eV

CC[c:1]1o[cH:2]c(C)c1C[OH:3]>>CC[C:1]12O[CH2:2]C(C)=C1C[O:3]2
broken O3–H4; formed C1–O3, C2–H4
ΔE = 1.73 ± 0.02 eV, activation energy 3.95 ± 0.02 eV

---

C[C:1](=[S:2])[C:3](C)(O)[Br:4]>>C[C@:1]1([Br:4])[S:2][C@@:3]1(C)O
broken C3–Br4; formed C1–Br4, S2–C3
ΔE = 0.19 ± 0.02 eV, activation energy 1.11 ± 0.02 eV

CC(=S)[C:1](C)([OH:2])[Br:3]>>CC(=S)[C:1](C)=[O:2].[BrH:3]
broken C1–Br3, O2–H4; formed Br3–H4
ΔE = 0.56 ± 0.02 eV, activation energy 1.40 ± 0.02 eV

CC(=[S:1])[C:2](C)(O)[Br:3]>>C/C([S:1][Br:3])=[C:2](/C)O
broken C2–Br3; formed S1–Br3
ΔE = 0.10 ± 0.02 eV, activation energy 1.57 ± 0.09 eV

CC(=S)[C:1](O)([CH3:2])[Br:3]>>CC(=S)[C:1](O)=[CH2:2].[BrH:3]
broken C1–Br3, C2–H4; formed Br3–H4
ΔE = 0.73 ± 0.02 eV, activation energy 1.80 ± 0.02 eV

CC(O)(Br)C([CH3:1])=[S:2]>>CC(O)(Br)C(=[CH2:1])[SH:2]
broken C1–H3; formed S2–H3
ΔE = 0.32 ± 0.02 eV, activation energy 2.79 ± 0.02 eV

CC(=S)[C:1](Br)([CH3:2])[OH:3]>>CC(=S)[C:1](Br)=[CH2:2].[OH2:3]
broken C1–O3, C2–H4; formed O3–H4
ΔE = 0.94 ± 0.02 eV, activation energy 3.52 ± 0.02 eV

---

C[C@@H]1C[C@@H](C)[NH:3][N:1]1[CH3:2]>>C[C@H](C[C@@H](C)[NH2:3])[N:1]=[CH2:2]
broken N1–N3, C2–H4; formed N3–H4
ΔE = -0.39 ± 0.02 eV, activation energy 3.00 ± 0.03 eV

C[C@@H]1C[C@@H:1](C)N[N:2]1C>>CC1C[C-:1](C)N[NH+:2]1C
broken C1–H3; formed N2–H3
ΔE = 3.07 ± 0.02 eV, activation energy 3.26 ± 0.02 eV

---

O=C(O)CC[C:1](O[OH:3])=[O:2]>>O=C(O)CC[C:1]1([OH:2])O[O:3]1
broken O3–H4; formed C1–O3, O2–H4
ΔE = 0.67 ± 0.02 eV, activation energy 2.22 ± 0.02 eV

OO[C:1](CCC(=[O:3])[OH:4])=[O:2]>>OO[C:1]1([OH:2])CCC(=[O:4])[O:3]1
broken O4–H5; formed C1–O3, O2–H5
ΔE = 0.43 ± 0.02 eV, activation energy 2.34 ± 0.02 eV

OOC([CH2:1]C[C:3](O)=[O:4])=[O:2]>>OOC1=[CH:1]C[C:3](O)([OH:4])[O:2]1
broken C1–H5; formed O2–C3, O4–H5
ΔE = 1.67 ± 0.02 eV, activation energy 2.48 ± 0.02 eV

O=C(O)C[CH2:1]C(OO)=[O:2]>>O=C(O)C/[CH:1]=C(\OO)[OH:2]
broken C1–H3; formed O2–H3
ΔE = 1.07 ± 0.02 eV, activation energy 3.36 ± 0.02 eV

O=C(C[CH2:1][C:2](=O)[OH:3])OO>>O=C(C[CH3:1])OO.O=[C:2]=[O:3]
broken C1–C2, O3–H4; formed C1–H4
ΔE = -0.21 ± 0.02 eV, activation energy 3.39 ± 0.02 eV

O=C(C[CH2:1][C:2](=O)[OH:3])OO>>O=C(C[CH:1]=[C:2]=O)OO.[OH2:3]
broken C1–H4, C2–O3; formed O3–H4
ΔE = 1.76 ± 0.02 eV, activation energy 3.46 ± 0.02 eV

---

COCC[CH:1](C=[O:2])[CH:3]=O>>COCC/[CH:1]=C/[OH:2].[O+]#[C-:3]
broken C1–C3, C3–H4; formed O2–H4
ΔE = 0.28 ± 0.02 eV, activation energy 1.89 ± 0.02 eV

COCC[CH:1](C=O)C=[O:2]>>COCC/[C:1](C=O)=C\[OH:2]
broken C1–H3; formed O2–H3
ΔE = 0.04 ± 0.02 eV, activation energy 2.88 ± 0.02 eV

O=CC(CC[O:1][CH3:2])[CH:3]=[O:4]>>O=C[C@@H]1CC[O:1][C@@H:3]1[O:4][CH3:2]
broken O1–C2; formed O1–C3, C2–O4
ΔE = -0.38 ± 0.02 eV, activation energy 2.89 ± 0.02 eV

C[O:3][CH2:2][CH2:1]C(C=O)C=O>>C[OH:3].O=CC(C=O)[CH:1]=[CH2:2]
broken C1–H4, C2–O3; formed O3–H4
ΔE = 0.80 ± 0.02 eV, activation energy 3.02 ± 0.02 eV

COC[CH2:1][CH:2](C=O)[CH:3]=O>>COC/[CH:1]=[CH:2]/C=O.O=[CH2:3]
broken C1–H4, C2–C3; formed C3–H4
ΔE = 1.14 ± 0.02 eV, activation energy 3.08 ± 0.03 eV

---

Cc1ccc([CH:1](C)C=[O:2])cc1>>Cc1ccc(/[C:1](C)=C/[OH:2])cc1
broken C1–H3; formed O2–H3
ΔE = 0.26 ± 0.02 eV, activation energy 3.06 ± 0.02 eV

Cc1ccc([CH:1](C)C=O)[cH:2]c1>>CC1=C[CH2:2]/C(=[C:1](/C)C=O)C=C1
broken C1–H3; formed C2–H3
ΔE = 1.12 ± 0.02 eV, activation energy 3.83 ± 0.02 eV

---

CC(C)C[C:1](OO)=[O:2].C[N+](=[CH2:3])[O-:4]>>CC(C)C[C:1]1(OO)[O:2][CH2:3]N(C)[O:4]1
formed C1–O4, O2–C3
ΔE = -0.22 ± 0.04 eV, activation energy 0.86 ± 0.04 eV

C=[N+:3](C)[O-:4].CC(C)C[C:1](=O)[O:2]O>>C=[N:3]C.CC(C)C[C:1](=O)[O:4][O:2]O
broken C1–O2, N3–O4; formed C1–O4, O2–O4
ΔE = 1.01 ± 0.04 eV, activation energy 2.62 ± 0.04 eV

---

C[C@@H]1C[C@@:1]2([NH:2][O:3]2)[O:4]1>>CC1C[C:1](=[O:3])[NH:2][O:4]1
broken C1–O4, N2–O3; formed N2–O4
ΔE = -1.64 ± 0.02 eV, activation energy 1.72 ± 0.09 eV

C[C@H]1O[C@:2]2(N[O:3]2)[CH2:1]1>>CC1O[C:2](N[OH:3])=[CH:1]1
broken C1–H4, C2–O3; formed O3–H4
ΔE = 0.34 ± 0.02 eV, activation energy 2.88 ± 0.02 eV

---

C[C:1]1(N)C(=O)[CH2:4][N:3]=[N:2]1>>C[C:1](=[NH2+])C([O-])=[CH2:4].[N:2]#[N:3]
broken C1–N2, N3–C4
ΔE = -0.92 ± 0.03 eV, activation energy 1.44 ± 0.09 eV

CC1([NH2:1])N=N[CH2:2]C1=O>>CC1([NH3+:1])N=N[CH:2]=C1[O-]
broken C2–H3; formed N1–H3
ΔE = 0.99 ± 0.02 eV, activation energy 1.78 ± 0.02 eV

C[C:1]1([NH2:2])C(=O)CN=[N:3]1>>C[C:1](C(=O)CN=[NH:3])=[NH:2]
broken C1–N3, N2–H4; formed N3–H4
ΔE = 0.61 ± 0.03 eV, activation energy 2.34 ± 0.02 eV

N[C:2]1([CH3:1])N=N[CH2:3]C1=O>>N[C:2]1=NN=[CH:3]C1=O.[CH4:1]
broken C1–C2, C3–H4; formed C1–H4
ΔE = 0.48 ± 0.02 eV, activation energy 2.89 ± 0.09 eV

---

CC(C)C[CH:1]([CH:2]=O)[P:3](C)C>>CC(C)C[CH:1]=[C:2]=O.C[PH:3]C
broken C1–P3, C2–H4; formed P3–H4
ΔE = 1.23 ± 0.03 eV, activation energy 2.75 ± 0.03 eV

CC(C)C[CH:1](C=[O:2])P(C)C>>CC(C)C/[C:1](=C/[OH:2])P(C)C
broken C1–H3; formed O2–H3
ΔE = 0.40 ± 0.03 eV, activation energy 2.92 ± 0.03 eV

CC(C)C[CH:1](C=O)[P:2](C)[CH3:3]>>CC(C)C/[C:1](C=O)=[P:2]/C.[CH4:3]
broken C1–H4, P2–C3; formed C3–H4
ΔE = 0.98 ± 0.03 eV, activation energy 3.54 ± 0.03 eV

CP(C)C(C[CH:3](C)C)[CH:1]=[O:2]>>CP(C)C1C[C:3](C)(C)[O:2][CH2:1]1
broken C3–H4; formed C1–H4, O2–C3
ΔE = -0.08 ± 0.03 eV, activation energy 3.75 ± 0.09 eV